Isomers, calculated energies in kJ/mol (gas phase, electronic energies; best shapes found; machine-learned potential)

| isomer | energy |
|---|---|
| C[SiH](F)OCC#N | 0 |
| FC[SiH]1N=CCO1 | 197 ± 2 |
| N#CCO[SiH2]CF | 284 ± 2 |
| FC[SiH]1N[C]CO1 | 324 ± 2 |
| [NH+]#CC[SiH]([O-])CF | 405 ± 2 |

| isomer | energy |
|---|---|
| C[C@H]1CO[Si@H](C)C1 | 0 |
| C[C@H]1CO[Si@@H](C)C1 | 0 |
| CC1CC[SiH2]OC1 | 36 ± 2 |
| C=C(C)CO[SiH2]C | 99 ± 2 |
| C=C(CO)C[SiH2]C | 197 ± 2 |
| C=C(C)C[OH+][SiH2][CH2-] | 395 ± 2 |

| isomer | energy |
|---|---|
| CC#C[SiH2]OCB(O)O | 0 |
| CC#C[SiH2]OB(O)CO | 14 ± 3 |
| OB(O)CO[SiH2]C1=CC1 | 125 ± 3 |

| isomer | energy |
|---|---|
| C[SiH](O)OCc1ccc(Cl)cc1 | 0 |
| OC[SiH2]OCc1ccc(Cl)cc1 | 237 ± 4 |
| OC[Si@H]1OC[C@@H]2C=CC(Cl)=C[C@H]21 | 292 ± 4 |
| OC[Si@H]1OCC2=C[C@H]1C(Cl)=CC2 | 421 ± 4 |
| OC[Si@H]1OCC2=C[C@@H]1C(Cl)=CC2 | 426 ± 4 |

| isomer | energy |
|---|---|
| NC1CO[SiH2]O1 | 0 |
| NC(=O)CO[SiH3] | 88 ± 2 |
| N=C(O)CO[SiH3] | 139 ± 2 |
| N/C(O)=C\O[SiH3] | 196 ± 2 |

| isomer | energy |
|---|---|
| CC1=C(C)C(C(C)Br)=NC1 | 0 |
| C=CC1(Br)NCC(C)=C1C | 42 ± 3 |
| CC1=CN[C@]2(Br)[C@H](C)[C@]12C | 90 ± 3 |
| C=C1CN[C@]2(Br)[C@H](C)[C@]12C | 121 ± 3 |